Computed reactions and their energies (gas phase, no zero-point energy; products apart; closed-shell steps only; from a machine-learned potential)

CC(=O)CC(C)(N)C#N
→ C=C(C)O.CC(=N)C#N: ΔE = 130 ± 3 kJ/mol
→ C[C@@]1(O)C[C@@](C)(C#N)N1: ΔE = 55 ± 3 kJ/mol
→ CC(=O)/C=C(/C)C#N.N: ΔE = 65 ± 3 kJ/mol  (loss of ammonia)
→ C=C1CC(C)(N)C(=N)O1: ΔE = 32 ± 3 kJ/mol
→ CC(=O)[C@@H]1C(=N)[C@]1(C)N: ΔE = 153 ± 3 kJ/mol
→ C=C=O.CC(C)(N)C#N: ΔE = 116 ± 3 kJ/mol  (loss of ketene)
→ CC(=N)C#N.CC(C)=O: ΔE = 84 ± 3 kJ/mol  (loss of acetone)


COC(N)(C#N)Cc1ccncc1
→ C=O.N=C=C(N)Cc1ccncc1: ΔE = 173 ± 4 kJ/mol  (loss of formaldehyde)
→ CO.N#CC(=N)Cc1ccncc1: ΔE = 75 ± 4 kJ/mol  (loss of methanol)
→ N#C[C@@]1(N)C[C@@]2(C=CN=CC2)CO1: ΔE = 60 ± 4 kJ/mol


COC(=O)CC(N)(Cl)C#N
→ COC(=O)CC(=N)C#N.Cl: ΔE = 52 ± 3 kJ/mol  (loss of hydrogen chloride)
→ CO/C(O)=C\C(N)(Cl)C#N: ΔE = 114 ± 3 kJ/mol  ([1,3] hydrogen shift)
→ CO.N#CC(N)(Cl)C=C=O: ΔE = 179 ± 3 kJ/mol  (loss of methanol)
→ C/N=C1\OC(=O)CC1(N)Cl: ΔE = -35 ± 3 kJ/mol


N#C[C@@](N)(CC=O)[C@@H]1CO1
→ CC(=O)C(N)(C#N)CC=O: ΔE = -116 ± 3 kJ/mol
→ N#CC(N)(CC=O)CC=O: ΔE = -89 ± 3 kJ/mol


CC(=O)CC(N)(C#N)CCF
→ C[C@@]1(O)C[C@@](C#N)(CCF)N1: ΔE = 52 ± 3 kJ/mol
→ C=C(C)O.N#C/C(N)=C\CF: ΔE = 129 ± 3 kJ/mol
→ C=C(O)CC(N)(C#N)CCF: ΔE = 52 ± 3 kJ/mol  ([1,3] hydrogen shift)
→ C=CF.CC(=O)CC(N)=C=N: ΔE = 215 ± 3 kJ/mol
→ C=C1CC(N)(CCF)C(=N)O1: ΔE = 32 ± 3 kJ/mol
→ CC(C)=O.N#CC(=N)CCF: ΔE = 82 ± 3 kJ/mol  (loss of acetone)
→ CC(=O)CC(=N)C#N.CCF: ΔE = 84 ± 3 kJ/mol


N#CC(N)(CO)CCO
→ N=C(CO)CCO.[C-]#[NH+]: ΔE = 160 ± 3 kJ/mol
→ C=O.N=C=C(N)CCO: ΔE = 212 ± 3 kJ/mol  (loss of formaldehyde)
→ N=C1OCCC1(N)CO: ΔE = -26 ± 3 kJ/mol
→ C=CC(N)(C#N)CO.O: ΔE = 68 ± 3 kJ/mol  (loss of water)
→ N=C1OCC1(N)CCO: ΔE = 56 ± 3 kJ/mol
→ N#CCC(N)(O)CCO: ΔE = -35 ± 3 kJ/mol
→ C=O.N#CC(N)CCO: ΔE = 97 ± 3 kJ/mol  (loss of formaldehyde)
→ C=O.CC(N)(C#N)CO: ΔE = 82 ± 3 kJ/mol  (loss of formaldehyde)


CS(=O)CC(N)(C#N)c1ccc(C#N)cc1
→ N#CC(=N)c1ccc(C#N)cc1.[CH2-][S+](C)O: ΔE = 190 ± 5 kJ/mol
→ [CH2-][S+]1CC(N)(C#N)C2C=CC(C#N)=CC2O1: ΔE = 225 ± 5 kJ/mol


N#CC(N)(CO)CF
→ C=O.N=C=C(N)CF: ΔE = 205 ± 2 kJ/mol  (loss of formaldehyde)
→ N.N#C/C(=C/F)CO: ΔE = 74 ± 2 kJ/mol  (loss of ammonia)
→ F.N#CC(=N)CCO: ΔE = 29 ± 2 kJ/mol  (loss of hydrogen fluoride)
→ C=O.N#CC(N)CF: ΔE = 95 ± 2 kJ/mol  (loss of formaldehyde)